Reactions found by calculation (gas phase, electronic energies; reactants and products apart; ±0.03 eV)

CCOC(S)N(C=[CH2:1])C[SH:2]>>CCOC(S)/[N+](=C/[CH3:1])C[S-:2]
broken S2–H3; formed C1–H3
reaction energy 0.76 eV; barrier 1.13 eV

C=C[N:1](C[SH:2])C(S)OCC>>C=C[NH+:1](C[S-:2])C(S)OCC
broken S2–H3; formed N1–H3
reaction energy 1.19 eV; barrier 1.62 eV

C=C[N:1](CS)[CH:2](OCC)[SH:3]>>C=C[NH:1]CS.CCO[CH:2]=[S:3]
broken N1–C2, S3–H4; formed N1–H4
reaction energy 0.30 eV; barrier 1.75 eV

CCOC(N(C=[CH2:1])CS)[SH:2]>>CCOC(/[N+](=C/[CH3:1])CS)[S-:2]
broken S2–H3; formed C1–H3
reaction energy 0.54 eV; barrier 1.78 eV

C=CN(CS)[CH:1]([SH:2])[O:3]CC>>C=CN(CS)[CH:1]=[S:2].CC[OH:3]
broken C1–O3, S2–H4; formed O3–H4
reaction energy 0.04 eV; barrier 1.96 eV

---

C[C:1](CO)=[O:2].SS/[CH:4]=C(\Cl)[CH3:3]>>C[C@@:1](CO)([OH:2])[C@H:4](SS)C(Cl)=[CH2:3]
broken C3–H5; formed C1–C4, O2–H5
reaction energy -0.31 eV; barrier 1.61 eV

C/C(Cl)=C/S[SH:3].C[C:1](CO)=[O:2]>>C/C(Cl)=C/S[S:3][C:1](C)(CO)[OH:2]
broken S3–H4; formed C1–S3, O2–H4
reaction energy -0.65 eV; barrier 1.67 eV

C/[C:3](Cl)=[CH:4]/SS.CC(=[O:1])[CH2:2]O>>C/C([O:1][C@H:4](SS)[C@H:3](C)Cl)=[CH:2]/O
broken C2–H5; formed O1–C4, H5–C3
reaction energy -0.17 eV; barrier 1.75 eV

C/[C:2](Cl)=[CH:3]/SS.CC(=O)C[OH:1]>>CC(=O)C[O:1][C:2](C)(Cl)[CH2:3]SS
broken O1–H4; formed O1–C2, H4–C3
reaction energy -0.68 eV; barrier 2.55 eV